Isomers by computed energy, eV (electronic energies, gas phase; best shapes found)

isomer,energy
NC(=O)C(=O)S,0.00
NC(=O)C(O)=S,0.05 ± 0.02
N=C(O)C(O)=S,0.81 ± 0.02

isomer,energy
NCC/C=N/C=C/S,0.00
NCC/C=N\C=C/S,0.01 ± 0.02
NCC[C@H]1N=C[C@@H]1S,0.31 ± 0.02

isomer,energy
Cc1cc(O)cs1,0.00
CC1=CC(O)C1=S,1.58 ± 0.02
CC#C/C(O)=C\S,2.00 ± 0.02
CC(=C=CO)C=S,2.02 ± 0.02
CC1=C=C(O)CS1,2.25 ± 0.02
CC#CC(O)C=S,2.25 ± 0.02
C=C=C1[C@H](O)[C@@H]1S,3.08 ± 0.02
CC1=C=CC(O)S1,3.15 ± 0.09

isomer,energy
C=C1N=CCN1C,0.00
CN1[C]CN=CC1,1.55 ± 0.02
C#CN(C)CC=N,1.77 ± 0.02
CN1[C][C@H]2N[C@H]2C1,1.97 ± 0.02
C=[C-]/[N+](C)=C\C=N,2.53 ± 0.02

isomer,energy
CC/C(N)=C\[SiH](C)O,0.00
CC/C(N)=C\O[SiH2]C,1.08 ± 0.02
CCC(=N)C(O)[SiH2]C,1.88 ± 0.02
CC/C(N)=C(\O)[SiH2]C,2.05 ± 0.02
C/C=C(\[NH3+])[C-](O)[SiH2]C,4.55 ± 0.02

isomer,energy
CCCC1=NOCC=C1F,0.00
C[C@H]1CC2=NOCC[C@]21F,0.23 ± 0.03
CCCC1=C(F)C=CON1,0.43 ± 0.03
CCCC1=C(F)CC2ON12,0.50 ± 0.03
C=C/C(F)=C(/CCC)N=O,0.69 ± 0.03